Loss of hydrogen cyanide, calculated reaction energy (gas phase, no zero-point energy; products apart; closed-shell steps only; from a machine-learned potential, ±0.6 kcal/mol)

(reaction energy; kcal/mol)
C=NC(=C=N)N(C)C#N>>C#N.CN(C#N)C#CN  15.1
C=NOC/C(C)=C\O>>C#N.C/C(=C/O)CO  -25.4
C=NC(C)(F)C(=O)O>>C#N.CC(F)=C(O)O  31.4
CC(C)C(=O)CC(=O)C#N>>C#N.CC(C)C(=O)C=C=O  17.0
N#CC(=O)CC(=O)C#N>>C#N.N#CC(=O)C=C=O  13.5
CC1=NC(C=N)SC1>>C#N.CC1=NCSC1  9.8
BO[C@H](F)C[C@@H](C)CC=N>>BOC(F)CC(C)C.C#N  8.0